Computed reactions and barriers (electronic energies, gas phase; products apart; machine-learned potential)

CN(C)[C@H]1CCC[C@@H:1]1[O:2][N:3]=O → CN(C)C1CCC[C:1]1=[O:2].O=[NH:3] (fragmentation): broken C1-H4, O2-N3; formed N3-H4; Ea = 167 ± 3 kJ/mol, reaction energy +40 ± 9 kJ/mol

CN(C)[C@H:2]1CCC[C@@H:1]1[O:3]N=[O:4] → CN(C)[C:2]1=[CH:1]CCC1.N(=[O:3])[OH:4] (fragmentation): broken C1-O3, C2-H5; formed O4-H5; Ea = 219 ± 3 kJ/mol, reaction energy +47 ± 3 kJ/mol

CN(C)[C@H]1CC[CH2:1][C@@H:2]1[O:3]N=[O:4] → CN(C)C1CC[CH:1]=[CH:2]1.N(=[O:3])[OH:4] (fragmentation): broken C1-H5, C2-O3; formed O4-H5; Ea = 233 ± 3 kJ/mol, reaction energy +74 ± 3 kJ/mol